Isomers, calculated energies in kJ/mol (gas phase, no zero-point energy; best shapes found)

isomer,energy
CC[C@H]1P[C@@H](C)C(=O)S1,0
C/C=C/PC(C)C(=O)S,88 ± 3
C/C=C/PC(C)C(O)=S,93 ± 3
CC/C=P\C(C)C(=O)S,94 ± 3
CCC(=S)PC(C)C=O,120 ± 3
CC[C@@H]1S[C@@]2(O)[C@H](C)P12,120 ± 3

isomer,energy
NC1CN=C(Br)C1=S,0
C=C(N)/N=C(/Br)C=S,73 ± 2
N=CC/N=C(/Br)C=S,98 ± 2
NC(Br)CN=C=C=S,155 ± 9
NC1CN1C(Br)=C=S,184 ± 2

isomer,energy
C/C=C(\O)CC(C)=O,0
C=C(O)CC(=O)CC,5 ± 1
C=C(O)C/C(O)=C/C,52 ± 1

isomer,energy
CC(=C=CP=O)CCCN,0
CC1=C=CP(O)C(CN)C1,23 ± 3
C#C[C@H](C)C[C@@H](CN)P=O,26 ± 3
CC1=C2[CH-]P(O)C(C[NH2+]2)C1,194 ± 3

isomer,energy
OC1=CC(F)(Br)CC1,0
OC1(/C=C(\F)Br)CC1,158 ± 2
CCC(O)=C=C(F)Br,163 ± 2
F[C@H](Br)[C@H]1OC12CC2,223 ± 2

isomer,energy
NCN([SiH3])/C(CC=O)=N/N,0
N=NC(CC=O)N([SiH3])CN,63 ± 3
NC[N+](=[SiH-])/C(CCO)=N/N,78 ± 3